Lowest calculated barriers found (gas phase, no zero-point energy; products apart, ions in contact; machine-learned potential)

Start: CC(P)OC=O
→ CC=P.O=CO: Ea = 174 ± 2 kJ/mol   reaction energy 56 ± 2 kJ/mol
→ CC1O[PH2]1C=O: Ea = 242 ± 2 kJ/mol   reaction energy 207 ± 2 kJ/mol
→ C=CP.O=CO: Ea = 278 ± 2 kJ/mol   reaction energy 67 ± 2 kJ/mol
→ CC(O)P.[C-]#[O+]: Ea = 297 ± 2 kJ/mol   reaction energy 52 ± 2 kJ/mol
→ CC1OCOP1: Ea = 324 ± 2 kJ/mol   reaction energy -5 ± 2 kJ/mol
→ C=O.CC1OP1: Ea = 354 ± 2 kJ/mol   reaction energy 147 ± 2 kJ/mol
→ C.O=COC=P: Ea = 383 ± 9 kJ/mol   reaction energy 92 ± 2 kJ/mol

Start: CC(=O)/C(CS(C)=O)=N/O
→ C/C([O-])=C(/C[S+](C)O)N=O: Ea = 92 ± 3 kJ/mol   reaction energy 84 ± 3 kJ/mol
→ [CH2-][S+]1C/C(=N\O)C(C)(O)O1: Ea = 187 ± 3 kJ/mol   reaction energy 102 ± 3 kJ/mol
→ CC(=O)/C(=C\[S+](C)O)[N-]O: Ea = 190 ± 3 kJ/mol   reaction energy 76 ± 3 kJ/mol
→ [CH2-][S+](O)C/C(=N\O)C(C)=O: Ea = 215 ± 3 kJ/mol   reaction energy 117 ± 3 kJ/mol
→ C=C(N=O)C(C)=O.C[SH]=O: Ea = 269 ± 9 kJ/mol   reaction energy 215 ± 3 kJ/mol
→ C/C([O-])=C(/C)N=O.C[S+]=O: Ea = 286 ± 9 kJ/mol   reaction energy 137 ± 9 kJ/mol